Ring closure (ring of 4), calculated (gas phase, no zero-point energy; closed-shell steps only)

reaction energy, barrier in kcal/mol
C=C1OCCSC1=C=CC>>C/C=C1/CC2=C1SCCO2  -10.4 ± 0.7  30.0 ± 0.7
C=C/C(SOOC)=C(/Cl)Br>>COOSC1=CCC1(Cl)Br  +4.1 ± 0.7  40.7 ± 0.7
C#C/C(=N\N=C)C(C)=C=C>>C#CC1=C(C)C(=C)N1N=C  +5.9 ± 0.7  31.6 ± 0.7
C=CC(=C)N(C)OCOC>>COCON(C)C1=CCC1  +7.1 ± 0.7  43.4 ± 0.7
C\C=C/C=C/C=C/N>>C/C=C\[C@H]1C=C[C@@H]1N  +20.5 ± 0.6  39.6 ± 0.6
C=C/C=C\C=C\N>>C=C[C@H]1C=C[C@H]1N  +19.2 ± 0.5  39.5 ± 0.5
C=C/C=C\C=C/SC>>C=C[C@H]1C=C[C@@H]1SC  +15.4 ± 0.6  55.1 ± 0.6
C=CC(N)C(=C)C(=C)F>>C=CC(N)C1=C(F)CC1  +8.2 ± 0.6  45.1 ± 0.6
C=C/C=C/C=C/OC(F)(F)F>>C=C[C@H]1C=C[C@@H]1OC(F)(F)F  +14.0 ± 0.8  38.9 ± 0.8
C=NC1=C(Br)C1>>BrC12CN=C1C2  +36.1 ± 0.4  67.7 ± 0.5
CC/C=C/N=C(C)C>>CCC1C=NC1(C)C  +7.2 ± 0.6  43.0 ± 0.6
C=C(O)C(=C=O)OC=O>>O=COC1=C(O)CC1=O  -7.7 ± 0.4  19.8 ± 0.4